Computed reactions, easiest found (gas phase, electronic energies; products apart; closed-shell steps only)

CC(=O)OC[SiH2]Cc1ccccc1
* C[C@@]1(O)OC[SiH2]C=C2C=CC=C[C@@H]21, barrier 264 ± 4 kJ/mol   reaction energy 172 ± 4 kJ/mol

* * *

C[SiH2]CC(C)=O
* C=C(C)O[SiH2]C, barrier 129 ± 2 kJ/mol   reaction energy -42 ± 2 kJ/mol
* C[SiH2]/C=C(/C)O, barrier 258 ± 2 kJ/mol   reaction energy 39 ± 2 kJ/mol
* C=C(O)C[SiH2]C, barrier 284 ± 2 kJ/mol   reaction energy 55 ± 2 kJ/mol
* C=[SiH]C.CC=O, barrier 292 ± 2 kJ/mol   reaction energy 212 ± 2 kJ/mol
* C=C=O.C[SiH2]C, barrier 373 ± 2 kJ/mol   reaction energy 119 ± 2 kJ/mol
* C.C[SiH2]C=C=O, barrier 373 ± 2 kJ/mol   reaction energy 78 ± 2 kJ/mol

* * *

C[SiH2]OC(F)(F)F
* C[SiH2]F.O=C(F)F, barrier 149 ± 2 kJ/mol   reaction energy -1 ± 2 kJ/mol
* C=[SiH2].F.O=C(F)F, barrier 326 ± 2 kJ/mol   reaction energy 359 ± 2 kJ/mol
* C=[SiH2].OC(F)(F)F, barrier 346 ± 2 kJ/mol   reaction energy 319 ± 2 kJ/mol
* C=[SiH]OC(F)(F)F.[H][H], barrier 377 ± 2 kJ/mol   reaction energy 264 ± 2 kJ/mol

* * *

NC[SiH2]Cc1ccc(F)cc1
* NC[Si@@H]1C[C@]12C=C[C@@H](F)C=C2, barrier 279 ± 3 kJ/mol   reaction energy 179 ± 3 kJ/mol
* FC1=CCC2(C=C1)C[SiH2]CN2, barrier 316 ± 3 kJ/mol   reaction energy 101 ± 3 kJ/mol
* FC1=C[C@@H]2NC[SiH2]C[C@H]2C=C1, barrier 318 ± 3 kJ/mol   reaction energy 99 ± 3 kJ/mol
* C[SiH](N)Cc1ccc(F)cc1, barrier 359 ± 3 kJ/mol   reaction energy -149 ± 3 kJ/mol
* N[C@@H]1[SiH2]CC2=CCC(F)=C[C@@H]21, barrier 361 ± 9 kJ/mol   reaction energy 74 ± 3 kJ/mol

* * *

[SiH3]CC1CC1
* C/C=C/C[SiH3], barrier 289 ± 9 kJ/mol   reaction energy -37 ± 1 kJ/mol
* C=CCC[SiH3], barrier 290 ± 9 kJ/mol   reaction energy -23 ± 1 kJ/mol
* C=C(C)C[SiH3], barrier 295 ± 9 kJ/mol   reaction energy -41 ± 2 kJ/mol
* CC/C=C\[SiH3], barrier 316 ± 9 kJ/mol   reaction energy -28 ± 1 kJ/mol
* CC/C=C/[SiH3], barrier 324 ± 9 kJ/mol   reaction energy -35 ± 1 kJ/mol
* C1[SiH2][C@@H]2C[C@H]12.[H][H], barrier 353 ± 2 kJ/mol   reaction energy 119 ± 1 kJ/mol
* [H][H].[SiH2]=CC1CC1, barrier 391 ± 1 kJ/mol   reaction energy 226 ± 1 kJ/mol
* C[SiH2]C1CC1, barrier 472 ± 9 kJ/mol   reaction energy -47 ± 1 kJ/mol

* * *

C#C[SiH2]Cc1ccc(OC)cc1
* C#C[Si@@H]1C[C@]12C=C[C@@H](OC)C=C2, barrier 281 ± 4 kJ/mol   reaction energy 199 ± 4 kJ/mol
* C=C1[SiH2]C1c1ccc(OC)cc1, barrier 322 ± 9 kJ/mol   reaction energy 78 ± 4 kJ/mol

* * *

C#CC[SiH2]COC
* C=C1C[SiH]1COC, barrier 239 ± 2 kJ/mol   reaction energy 26 ± 2 kJ/mol

* * *

C=C(C)[SiH2]CCO
* C=C.C=C(C)[SiH2]O, barrier 158 ± 2 kJ/mol   reaction energy -39 ± 2 kJ/mol
* CC1(C)OCC[SiH2]1, barrier 237 ± 2 kJ/mol   reaction energy -30 ± 2 kJ/mol
* CC1COCC[SiH2]1, barrier 271 ± 2 kJ/mol   reaction energy -39 ± 2 kJ/mol
* C=C[SiH2]C(=C)C.O, barrier 271 ± 2 kJ/mol   reaction energy 50 ± 2 kJ/mol
* C=C(C)[SiH2]C.C=O, barrier 371 ± 2 kJ/mol   reaction energy 67 ± 2 kJ/mol